Easiest reactions found, calculated (electronic energies, gas phase; products apart; closed-shell steps only)

From C[Si](C)(C)CC(=O)NCC1CO1
→ C[Si](C)(C)CC(=O)NCCC=O: barrier 2.63 ± 0.09 eV   ΔE = -1.02 ± 0.04 eV
→ CC(=O)CNC(=O)C[Si](C)(C)C: barrier 2.71 ± 0.09 eV   ΔE = -1.20 ± 0.04 eV
→ C=C1CO1.C[Si](C)(C)CC(=N)O: barrier 3.45 ± 0.04 eV   ΔE = 1.70 ± 0.04 eV


From CP(C)CNC(=O)CS
→ CP(C)CNC1(O)CS1: barrier 1.26 ± 0.03 eV   ΔE = 1.21 ± 0.03 eV
→ CP(C)C/N=C(/O)CS: barrier 2.18 ± 0.03 eV   ΔE = 0.73 ± 0.03 eV  ([1,3] hydrogen shift)
→ CP(C)C[NH2+]/C([O-])=C\S: barrier 3.29 ± 0.03 eV   ΔE = 1.60 ± 0.03 eV  ([1,3] hydrogen shift)
→ CP(C)C[NH2+]/C([O-])=C/S: barrier 3.31 ± 0.03 eV   ΔE = 1.79 ± 0.03 eV  ([1,3] hydrogen shift)
→ CP(C)CN=C=O.CS: barrier 3.80 ± 0.03 eV   ΔE = 0.87 ± 0.03 eV  (loss of methanethiol)